Loss of methane: 12 computed examples (gas phase, electronic energies; products apart; closed-shell steps only)

(barrier, reaction energy; kcal/mol)
CC(C)(N)C(C)(N)CO → C.CC(C)(N)C(=N)CO: 90.5 ± 2.1, +15.3 ± 0.6
COCc1c[n+](C)[c-]n1C → C.Cn1[c-][n+](C)cc1C=O: 90.7 ± 2.1, -4.8 ± 0.7
CBOCCC → B1CCCO1.C: 59.5 ± 0.4, +6.2 ± 0.4
COC#CC(=O)C(C)O → C.COC#CC(=O)C=O: 97.0 ± 0.4, +19.1 ± 0.4
C/N=C/C(C)(N)/N=C(\C)OC → C.C=C(/N=C(N)/C=N/C)OC: 70.5 ± 0.8, +12.3 ± 0.8
C/C(=C/P)C(C)C → C.C/C=C(\C)C=P: 73.6 ± 0.5, +14.8 ± 0.5
C=C1C[C@@](C)(O)[C@@H](F)O1 → C.C=C1CC(=O)C(F)O1: 94.2 ± 0.7, +17.7 ± 0.6
CC/C(=N\C)OCCN → C.C=NC(=C)OCCN: 89.4 ± 0.6, +27.5 ± 0.6
CC[Si](C)(C)CCN → C.CC/[Si](C)=C/CN: 94.2 ± 0.6, +49.9 ± 0.6
CO/C(C)=C(\C=O)CF → C.CC(=O)C(=C=O)CF: 66.5 ± 0.6, -4.6 ± 0.6
COC(CP)OC → C.COC(=O)CP: 107.5 ± 0.5, -21.2 ± 0.5
C=C(COC)O[SiH2]C → C.C=C1CO[SiH](C)O1: 72.5 ± 0.6, -39.4 ± 0.6